Computed barriers and reaction energies (electronic energies, gas phase; relative to separate molecules)

C1OC(=[O:1])[SiH2:2]1.CSC1[CH:3]=[CH:4]1 → CS[C@@H]1[C@@H:3]([O:1]C2=[SiH:2]CO2)[CH2:4]1 (addition): broken Si2–H5; formed O1–C3, H5–C4; barrier 1.65 ± 0.09 eV, ΔE -0.20 ± 0.03 eV

C1O[C:2](=[O:1])[SiH2]1.CS[CH:3]1C=[CH:4]1 → CS[C:3]1=C[C@H:4]1[C@:2]1([OH:1])OC[SiH2]1 (addition): broken C3–H5; formed O1–H5, C2–C4; barrier 1.67 ± 0.03 eV, ΔE -0.29 ± 0.03 eV

CSC1[CH:3]=[CH:4]1.O=[C:1]1[SiH2]C[O:2]1 → CS[C@@H]1[C@H:3]2[O:2]C[SiH2][C:1](=O)[C@@H:4]12 (two become one): broken C1–O2; formed C1–C4, O2–C3; barrier 1.75 ± 0.03 eV, ΔE -1.97 ± 0.03 eV

---

CS/[CH:2]=C\N=[CH2:1].F[C:3]1=[CH:4]C2CN21 → CS[C@@H:2]1C=N[CH2:1][C@H:4]2[C@@H]3CN3[C@@:3]12F ([4+2] cycloaddition): formed C1–C4, C2–C3; barrier 0.87 ± 0.04 eV, ΔE -2.59 ± 0.04 eV

CS/[CH:2]=C\N=[CH2:1].F[C:3]1=[CH:4]C2CN21 → CS[C@@H:2]1C=N[CH2:1][C@:3]2(F)N3C[C@H]3[C@H:4]12 ([4+2] cycloaddition): formed C1–C3, C2–C4; barrier 1.00 ± 0.04 eV, ΔE -2.59 ± 0.04 eV